[4+2] cycloaddition, calculated (gas phase, electronic energies; relative to separate molecules; ±0.8 kcal/mol)

barrier in kcal/mol
C=COC.COc1ccc(CBr)cc1 → COC1=C[C@@H]2C(CBr)=C[C@H]1C[C@@H]2OC: 37.1
BrCc1cccs1.C#N → BrC[C@@]12C=C[C@@H](C=N1)S2: 40.3
BrCc1cccs1.C#N → BrC[C@@]12C=C[C@@H](N=C1)S2: 42.8
BrCOc1ccccc1.c1ccoc1 → BrCOC1=C[C@@H]2C=C[C@H]1[C@@H]1OC=C[C@H]21: 41.4
BrCc1cccs1.c1ccoc1 → BrC[C@@]12C=C[C@@H](S1)[C@@H]1OC=C[C@@H]12: 33.7
C=CC=C.CC(=O)OCBr → CC1(OCBr)CC=CCO1: 37.4